Substituent effects on [R]C=CC=O with vinyl alcohol (addition), calculated (electronic energies, gas phase; relative to separate molecules; closed-shell steps only; lowest routes found; machine-learned potential)

R = dimethylphosphino: C=CO.CP(C)/C=C/C=O → C=COC(CC=O)P(C)C

barrier, kcal/mol
C=C/C=C/C=O.C=CO → C=COC(C=C)CC=O: 48.8 ± 0.4
C=CO.O=C/C=C/c1ccc(Cl)cc1 → C=COC(CC=O)c1ccc(Cl)cc1: 49.9 ± 1.0
C=CO.COC(=O)/C=C/C=O → C=COC(CC=O)C(=O)OC: 50.7 ± 0.4
C=CO.CP(C)/C=C/C=O → C=COC(CC=O)P(C)C: 52.4 ± 0.7
C=CO.N#C/C=C/C=O → C=COC(C#N)CC=O: 55.5 ± 0.6